Lowest calculated barriers found (gas phase, electronic energies; reactants and products apart; machine-learned potential)

Reactions of CCSNC(Cl)C#CCl
1. CCS/N=C/C#CCl.Cl; barrier 28.6 ± 0.6 kcal/mol; reaction energy +9.1 ± 0.6 kcal/mol
2. CCSNC=C=C(Cl)Cl; barrier 36.8 ± 0.6 kcal/mol; reaction energy -5.1 ± 0.6 kcal/mol
3. CC=S.NC(Cl)C#CCl; barrier 63.2 ± 0.6 kcal/mol; reaction energy +11.8 ± 0.6 kcal/mol
4. CCSC(Cl)NC#CCl; barrier 106.1 ± 0.7 kcal/mol; reaction energy +0.4 ± 0.6 kcal/mol
Reactions of B1C2=C1SC2.NC(O)C=S
1. C=C=[BH-]C1=[S+]S[C@@H]1[C@@H](N)O; barrier 7.1 ± 0.7 kcal/mol; reaction energy -34.0 ± 0.7 kcal/mol
2. N/C(O)=C/SC1=[BH-]C=[S+]C1; barrier 17.4 ± 0.7 kcal/mol; reaction energy -73.1 ± 0.7 kcal/mol
Reactions of C#CC(=O)C1NS1
1. C#CC(=O)/C=[NH+]/[S-]; barrier 29.5 ± 2.1 kcal/mol; reaction energy -5.4 ± 0.5 kcal/mol
2. C#CC(=O)/C=[NH+]\[S-]; barrier 30.8 ± 2.1 kcal/mol; reaction energy +2.6 ± 0.5 kcal/mol
3. N=CSC=C=C=O; barrier 41.7 ± 0.6 kcal/mol; reaction energy -18.9 ± 0.5 kcal/mol
4. C=C1C(=O)C2SN12; barrier 46.1 ± 2.1 kcal/mol; reaction energy -9.1 ± 0.5 kcal/mol
5. C#CC(=O)C(=N)S; barrier 47.9 ± 2.1 kcal/mol; reaction energy -19.6 ± 0.5 kcal/mol
6. C#CC(=O)SC=N; barrier 49.1 ± 2.1 kcal/mol; reaction energy -19.5 ± 0.5 kcal/mol
7. C#C/C(O)=C1\NS1; barrier 70.4 ± 0.5 kcal/mol; reaction energy +18.9 ± 0.5 kcal/mol